Loss of acetone, calculated barrier (gas phase, no zero-point energy; closed-shell steps only)

(barrier; eV)
C=CC(SN)C(C)(C)O → C=CCSN.CC(C)=O: 3.63 ± 0.03
C=CC(SN)C(C)(C)O → C/C=C\SN.CC(C)=O: 2.09 ± 0.03
CC(C)OC(F)N=S → CC(C)=O.F/C=N/S: 1.17 ± 0.09
C/C=C/OC(C)(C)O → CC(C)=O.CCC=O: 1.43 ± 0.01
C/C=C/OC(C)(C)O → C/C=C/O.CC(C)=O: 1.93 ± 0.01
C=CC(SN)C(C)(C)O → C=C[CH-][SH+]N.CC(C)=O: 2.49 ± 0.03